Computed reactions and their energies (gas phase, electronic energies; relative to separate molecules; from a machine-learned potential, ±3 kJ/mol)

**CP(C)C.N=C=NCCO**

| product | reaction energy (kJ/mol) |
|---|---|
| C[PH](C)(C)N=C=NCCO | 46 |
| CP(C)C/C(N)=N\CCO | -100 |